[1,4] hydrogen shift: 10 computed examples (gas phase, no zero-point energy; closed-shell steps only; from a machine-learned potential, ±0.5 kcal/mol)

barrier, reaction energy in kcal/mol
[N-]=[N+]=NCN → N=N/N=C/N: 49, 0
[N-]=[N+]=NCC(F)(F)F → N=N/N=C\C(F)(F)F: 69, +22
ON1C=CCC12CCC2 → [O-][N+]1=CCCC12CCC2: 67, -6
COC(=O)CN=[N+]=[N-] → COC(=O)/C=N\N=N: 64, +18
N#CCN=[N+]=[N-] → N#C/C=N\N=N: 66, +15
[N-]=[N+]=NCCN → N=N/N=C/CN: 59, +11
[N-]=[N+]=NCC(=O)O → N=N/N=C\C(=O)O: 65, +19
CN=[N+]=[N-] → C=NN=N: 62, +14
[N-]=[N+]=NCc1ccc(F)cc1 → N=N/N=C\c1ccc(F)cc1: 63, +12
C#CCN=[N+]=[N-] → C#C/C=N\N=N: 63, +12